Loss of hydrogen chloride, calculated (electronic energies, gas phase; products apart; closed-shell steps only; ±0.6 kcal/mol)

(reaction energy, barrier; kcal/mol)
- C[Si]1(C)NC1Cl → C[Si]1(C)C=N1.Cl: 20.3, 26.8
- CCC(Cl)(COC)OC(C)C → CC/C(=C\OC)OC(C)C.Cl: 20.9, 32.3
- COC(Cl)C1CSC1 → COC=C1CSC1.Cl: 23.3, 43.3
- CC[C@@]1(Cl)SCO[C@H]1F → C/C=C1/SCOC1F.Cl: 16.1, 44.9
- CSB1COC(=O)C1(C)Cl → C=C1B(SC)COC1=O.Cl: 13.8, 45.6
- C[C@@](Cl)(CO)[C@H](Cl)N=O → C/C(CO)=C(\Cl)N=O.Cl: 13.7, 50.3
- C#C[C@@](C)(S)C[C@](C)(F)Cl → C#CC(C)(S)CC(=C)F.Cl: 19.4, 53.5
- C[C@@H](Cl)C[C@@]1(Br)CN1O → C/C=C/C1(Br)CN1O.Cl: 20.8, 56.8
- CCC(Cl)(C=S)CBr → C/C=C(/C=S)CBr.Cl: 13.9, 58.2
- CCC(Cl)(C=S)CBr → CCC(=C=S)CBr.Cl: 16.7, 61.5
- C=C(Cl)[C@@H]1OC[C@H]1C → C#C[C@@H]1OC[C@H]1C.Cl: 34.6, 73.0
- CCC(CC)=C(C)CCCl → CCC(CC)=C1CCC1.Cl: 22.4, 85.6